Loss of hydrogen bromide: 12 computed examples (gas phase, electronic energies; closed-shell steps only; ±0.6 kcal/mol)

barrier in kcal/mol
C=C(Br)/C(C)=C\PCN → Br.C=C=C(C)/C=P/CN: 42.7
C/C(CCBr)=C(/P)Cl → Br.C=C/C(C)=C(\P)Cl: 60.5
CC(Br)(CCO)NO → Br.C/C(CCO)=N/O: 19.0
C/C=C(/Br)C(=N)CN → Br.CC#CC(=N)CN: 66.6
N#CC(Br)(Br)N1[C@@H]2P[C@@H]21 → Br.N#C/C(Br)=N\C1C=P1: 34.1
CC(F)C(F)(F)Br → Br.CC(F)=C(F)F: 64.3
CC/C=C(\C)C(C)(C)Br → Br.C=C(C)/C(C)=C/CC: 40.0
C[C@@H](N)[C@@H](O)Br → Br.CC(N)C=O: 33.5
CC(N)(O)/C(O)=C\CBr → Br.C=CC(=O)C(C)(N)O: 39.7
C[C@@H](N)[C@@H](O)Br → Br.C/C(N)=C\O: 45.6
CNC1=C(O)CCOCN1Br → Br.CNC1=NCOCCC1=O: 11.3
CC[C@@H](S)O[C@H](C)Br → Br.C=COC(S)CC: 34.3